Isomers, calculated energies in eV (gas phase, no zero-point energy; best shapes found; ±0.03 eV)

| isomer | energy |
|---|---|
| CC(C)(S)C(N)F | 0.00 |
| CC(C)(N)C(F)S | 0.29 |
| CC(C)([NH3+])[C-](F)S | 2.91 |

| isomer | energy |
|---|---|
| C=C1OCCC(C=N)C1=S | 0.00 |
| C=CC(C=N)C(=S)C(C)=O | 0.04 |
| N=CC1CCOC2=C1SC2 | 0.11 |
| S=C=C1CN/C=C\CCO1 | 1.10 |
| C1C[C@@H]2C3=C(C[C@H]2NS3)O1 | 2.70 |

| isomer | energy |
|---|---|
| NO[C@@H]1CN=C2COC[C@@H]21 | 0.00 |
| C[C@@]1([C@@H]2COCC2=N)NO1 | 0.15 |
| C=C1ONC(=N)C1COC | 0.20 |
| C=C(ON)C1COCC1=N | 0.29 |
| C/C(=C\COCC#N)ON | 0.30 |
| C=C(CCOCC#N)ON | 0.43 |

| isomer | energy |
|---|---|
| CCCB1CC(=O)CC(=O)C1 | 0.00 |
| CCCB(C=C=O)CC(C)=O | 0.28 |
| C=C1CB(CCC)CC(=O)O1 | 0.29 |
| C=C(O)CB(C=C=O)CCC | 0.85 |
| C#CCB(CCC)CC(=O)O | 1.24 |
| C=C1C=[B-](CCC)CC(=O)[OH+]1 | 2.61 |

| isomer | energy |
|---|---|
| O=CC1=C2CCN=C2C1 | 0.00 |
| C=C1C(=C=O)C/C1=N/C | 0.13 |
| C=NC1=C(C)C(=C=O)C1 | 0.13 |
| C=NC(=C)C(C)=C=C=O | 0.35 |

| isomer | energy |
|---|---|
| C[C@@]1(N)CC[C@@H](N)S[C@@]1(C)N | 0.00 |
| CC(=N)[C@](C)(N)CC[C@@H](N)S | 0.69 |
| CC(=N)CC[C@@H](N)S[C@@H](C)N | 0.83 |
| CC[C@@](C)(N)[C@](C)(N)SC=N | 0.92 |

| isomer | energy |
|---|---|
| O=CC1=C(S)[C@H]2O[C@H]2C1 | 0.00 |
| O=C[C@@]12CC=C[C@]1(S)O2 | 0.20 |
| O=C[C@@]12C[C@@H](C=C1S)O2 | 1.18 |
| O/C=C1\CC(C=C=S)O1 | 1.35 |

| isomer | energy |
|---|---|
| NC(=O)SCC=C=O | 0.00 |
| O=C1N[C@@H]2O[C@@H]2CS1 | 0.36 |
| N=C1OC(C=O)CS1 | 0.38 |
| N#CSCC(O)C=O | 0.71 |
| N=C1O/C(=C/O)CS1 | 0.75 |
| C=C(C=O)OC(=N)S | 1.10 |
| N#COC(C=O)CS | 1.34 |

| isomer | energy |
|---|---|
| C/N=C/CSCCl | 0.00 |
| CN/C=C/SCCl | 0.01 |
| [CH2-]/[S+]=C\C(Cl)NC | 1.33 |

| isomer | energy |
|---|---|
| CC(C)(O/C=C\[SiH]=N)C(=O)F | 0.00 |
| CC1(C)OC=C[Si@@H]2NO[C@@]21F | 1.24 |
| CC(C)=C(F)ON/[SiH]=C\C=O | 1.99 |